Calculated start, saddle point and product (gas phase, no zero-point energy; machine-learned potential, ±3 kJ/mol)

CC1(C)CC(F)C(=O)ON1 → CC1(C)C[C@@H](F)[C@@]2(O)ON12

Reactant (Å):
C 0.95 -0.83 -1.58
C 0.03 -0.46 -0.42
C -1.32 -1.17 -0.56
C -0.15 1.07 -0.31
C 0.49 1.57 0.98
F 0.21 2.90 1.15
C -0.09 0.80 2.15
O -0.62 1.26 3.11
O -0.05 -0.55 1.96
N 0.76 -0.88 0.80
H 0.49 -0.55 -2.52
H 1.90 -0.31 -1.48
H 1.14 -1.90 -1.60
H -1.85 -0.81 -1.44
H -1.18 -2.24 -0.66
H -1.94 -0.98 0.31
H 0.30 1.58 -1.15
H -1.21 1.34 -0.28
H 1.57 1.44 0.96
H 0.76 -1.89 0.85

Transition state (Å), 274 kJ/mol above it:
C 1.30 -0.65 -1.05
C -0.08 -0.46 -0.43
C -1.11 -1.39 -1.04
C -0.52 1.02 -0.43
C 0.06 1.66 0.84
F -0.77 2.64 1.32
C 0.18 0.49 1.79
O 1.06 0.25 2.72
O -1.04 -0.29 1.82
N 0.10 -0.74 1.02
H 1.25 -0.43 -2.12
H 2.04 0.02 -0.60
H 1.64 -1.68 -0.93
H -1.30 -1.10 -2.07
H -0.76 -2.42 -1.02
H -2.04 -1.32 -0.48
H -0.19 1.52 -1.34
H -1.60 1.09 -0.36
H 1.05 2.10 0.69
H 0.92 -0.94 1.94

Product (Å), at 50 kJ/mol:
C 1.22 -0.64 -1.26
C -0.10 -0.46 -0.52
C -1.19 -1.33 -1.11
C -0.50 1.03 -0.43
C 0.19 1.52 0.83
F -0.52 2.53 1.46
C 0.23 0.28 1.68
O 1.01 0.35 2.79
O -0.97 -0.42 1.75
N 0.19 -0.90 0.87
H 1.09 -0.37 -2.31
H 2.00 -0.01 -0.83
H 1.55 -1.67 -1.19
H -1.40 -1.02 -2.13
H -0.87 -2.37 -1.12
H -2.10 -1.24 -0.52
H -0.21 1.59 -1.32
H -1.57 1.13 -0.28
H 1.20 1.88 0.67
H 0.94 -0.49 3.25

Changing bonds at start, saddle and product (Å; atoms numbered as listed): N10–H20 1.02, 1.25, 2.53; C7–N10 2.31, 1.46, 1.43; O8–H20 4.11, 1.43, 0.96


CCN1O[C@]1(C)[C@@H](C)CS → CCN(C(C)=O)C(C)CS

Reactant (Å):
C -1.53 -1.03 -2.96
C -0.62 -0.36 -1.95
N -0.42 -1.26 -0.82
O -1.54 -1.07 0.17
C -0.22 -0.72 0.49
C 0.47 -1.69 1.42
C 0.04 0.75 0.74
C -0.40 1.15 2.14
C 1.51 1.08 0.47
S 1.71 2.88 0.40
H -1.67 -0.39 -3.83
H -2.51 -1.22 -2.51
H -1.11 -1.98 -3.28
H 0.37 -0.19 -2.38
H -1.04 0.60 -1.65
H 1.55 -1.57 1.38
H 0.21 -2.70 1.11
H 0.13 -1.54 2.45
H -0.57 1.31 0.03
H -0.35 2.23 2.27
H 0.23 0.69 2.90
H -1.43 0.83 2.32
H 2.13 0.68 1.27
H 1.82 0.65 -0.48
H 3.03 2.89 0.20

Transition state (Å), 159 kJ/mol above it:
C -1.43 -1.35 -2.84
C -0.65 -0.31 -2.03
N 0.07 -0.95 -0.95
O -1.72 -0.72 0.38
C -0.36 -0.59 0.37
C 0.18 -1.63 1.35
C 0.10 0.86 0.71
C -0.38 1.27 2.09
C 1.61 1.03 0.54
S 2.02 2.80 0.64
H -1.88 -0.88 -3.71
H -2.22 -1.78 -2.22
H -0.77 -2.15 -3.17
H 0.13 0.11 -2.68
H -1.32 0.48 -1.71
H 1.26 -1.62 1.29
H -0.19 -2.61 1.05
H -0.14 -1.42 2.37
H -0.39 1.49 -0.03
H -0.31 2.35 2.22
H 0.22 0.80 2.87
H -1.43 0.98 2.23
H 2.14 0.49 1.32
H 1.93 0.65 -0.43
H 3.29 2.68 0.25

Product (Å), at -230 kJ/mol:
C -0.82 -0.22 -2.57
C -1.52 0.27 -1.32
N -0.80 -0.05 -0.09
O -2.10 -1.89 0.14
C -1.20 -1.18 0.58
C -0.58 -1.52 1.91
C 0.37 0.78 0.20
C 0.35 1.46 1.57
C 1.68 0.03 -0.07
S 3.06 1.22 -0.04
H -1.41 0.02 -3.45
H -0.69 -1.30 -2.52
H 0.16 0.25 -2.69
H -1.64 1.36 -1.35
H -2.51 -0.18 -1.24
H 0.50 -1.39 1.94
H -0.82 -2.55 2.13
H -1.01 -0.89 2.69
H 0.32 1.57 -0.54
H 1.08 2.26 1.59
H 0.58 0.77 2.38
H -0.64 1.89 1.75
H 1.86 -0.75 0.66
H 1.63 -0.42 -1.06
H 3.93 0.46 -0.70

Bond lengths, start to saddle to product (Å; atoms in order): N3–O4 1.51, 2.25, 2.26; C5–C7 1.52, 1.55, 2.54; N3–C7 2.59, 2.45, 1.47


COC[O+](C)Cc1cccs1 → COC[O+]1CC2(C=CCS2)C1

Reactant (Å):
C -1.46 0.66 1.17
O -1.00 0.21 -0.14
C 0.51 0.08 -0.28
C 1.07 -0.71 0.82
C 1.07 -2.08 0.95
C 1.67 -2.51 2.15
C 2.12 -1.46 2.91
S 1.83 0.05 2.17
H -2.54 0.70 1.11
H -1.14 -0.08 1.89
H -1.03 1.64 1.38
H 0.89 1.10 -0.32
H 0.61 -0.41 -1.24
H 0.66 -2.74 0.20
H 1.78 -3.54 2.44
H 2.63 -1.50 3.86
C -1.66 1.02 -1.27
O -1.28 0.55 -2.46
C -0.34 1.35 -3.20
H -2.71 0.80 -1.08
H -1.39 2.06 -1.07
H -0.41 1.01 -4.23
H 0.67 1.22 -2.83
H -0.63 2.40 -3.15

Transition state (Å), 326 kJ/mol above it:
C -0.76 -0.06 1.19
O -0.67 0.07 -0.35
C 0.75 -0.03 -0.72
C 1.23 -0.76 0.49
C 1.07 -2.15 0.72
C 1.15 -2.40 2.06
C 1.26 -1.16 2.79
S 2.08 0.03 1.76
H -1.71 -0.57 1.33
H 0.12 -0.69 2.40
H -0.76 0.96 1.56
H 1.17 0.97 -0.81
H 0.80 -0.58 -1.65
H 0.77 -2.85 -0.04
H 0.92 -3.34 2.54
H 1.48 -1.13 3.85
C -1.50 1.16 -0.97
O -1.53 0.98 -2.30
C -0.74 1.91 -3.08
H -2.47 0.96 -0.52
H -1.06 2.10 -0.64
H -0.91 1.64 -4.11
H 0.32 1.82 -2.84
H -1.09 2.93 -2.90

Product (Å), at 71 kJ/mol:
C -1.27 0.10 0.68
O -0.92 0.11 -0.78
C 0.54 0.00 -0.42
C 0.15 -0.40 1.01
C 0.26 -1.86 1.32
C 0.91 -2.17 2.44
C 1.45 -1.04 3.25
S 1.01 0.47 2.34
H -2.10 -0.57 0.85
H 1.00 -1.01 4.24
H -1.47 1.12 1.01
H 1.00 0.98 -0.51
H 1.01 -0.74 -1.06
H -0.17 -2.59 0.65
H 1.05 -3.19 2.77
H 2.53 -1.10 3.37
C -1.44 1.29 -1.61
O -1.25 1.05 -2.91
C 0.03 1.43 -3.46
H -2.49 1.27 -1.37
H -0.90 2.15 -1.21
H -0.13 1.54 -4.52
H 0.77 0.65 -3.27
H 0.35 2.38 -3.03

Changing bonds at start, saddle and product (Å; atoms numbered as listed): C1–H10 1.08, 1.62, 4.36; C1–C4 2.90, 2.22, 1.54; C7–H10 3.68, 1.30, 1.09